Computed reactions, easiest found (electronic energies, gas phase; products apart; machine-learned potential)

**CC[C@@H]1[C@@H](O)N(C)SC[C@@H]1O**
  CC[C@H](C=O)[C@@H](O)CSNC   barrier 221 ± 3 kJ/mol   energy change 35 ± 3 kJ/mol
  CCC1=CN(C)SCC1O.O   barrier 261 ± 3 kJ/mol   energy change 55 ± 3 kJ/mol  (loss of water)
  CC[C@H](/C=N/C)[C@@H](O)CSO   barrier 351 ± 9 kJ/mol   energy change 68 ± 3 kJ/mol
  CC[C@@H](C=O)[C@@H](O)N(C)SC   barrier 384 ± 3 kJ/mol   energy change 45 ± 3 kJ/mol
  CCCC(O)N(C)SCC=O   barrier 395 ± 3 kJ/mol   energy change 51 ± 3 kJ/mol
**N[C@@H]1[C@@H](F)[C@H]1CCl**
  C=CC(F)C=N.Cl   barrier 134 ± 2 kJ/mol   energy change 26 ± 2 kJ/mol  (loss of hydrogen chloride)
  NCC(F)/C=C/Cl   barrier 227 ± 2 kJ/mol   energy change -33 ± 2 kJ/mol
  N=CC(CF)CCl   barrier 244 ± 2 kJ/mol   energy change -54 ± 2 kJ/mol
  NCC(F)/C=C\Cl   barrier 249 ± 2 kJ/mol   energy change -33 ± 2 kJ/mol
  C=C[C@H](N)[C@@H](F)Cl   barrier 275 ± 2 kJ/mol   energy change -38 ± 2 kJ/mol
  N[C@@H](Cl)[C@@H]1C[C@@H]1F   barrier 291 ± 2 kJ/mol   energy change -16 ± 2 kJ/mol
  N/C=C(/CF)CCl   barrier 295 ± 2 kJ/mol   energy change -62 ± 2 kJ/mol
  F.NC1=CC1CCl   barrier 335 ± 2 kJ/mol   energy change 114 ± 2 kJ/mol  (loss of hydrogen fluoride)
  N=CC(F)CCCl   barrier 369 ± 2 kJ/mol   energy change -57 ± 2 kJ/mol
**C[C@@]1(C(=O)P)C[C@@H](F)O1**
  C=C(C)C(=O)P.O=CF   barrier 230 ± 3 kJ/mol   energy change 7 ± 3 kJ/mol  (retro-[2+2] cycloaddition)
**C=CCC1(S)CC1**
  C=CC.S=C1CC1   barrier 205 ± 2 kJ/mol   energy change 135 ± 2 kJ/mol  (loss of propene)
  C=CCC(=S)CC   barrier 243 ± 2 kJ/mol   energy change -42 ± 2 kJ/mol
  C=CC.SC1=CC1   barrier 299 ± 2 kJ/mol   energy change 200 ± 2 kJ/mol  (loss of propene)
  C=CC=C1CC1.S   barrier 337 ± 2 kJ/mol   energy change 116 ± 2 kJ/mol  (loss of hydrogen sulfide)